Easiest reactions found, calculated (gas phase, electronic energies; products in contact; closed-shell steps only; from a machine-learned potential)

product, reaction energy, barrier (kJ/mol)

**NCC1CCC1=[OH+]**
[NH3+]CC1CC=C1O	-49 ± 2	21 ± 2  ([1,5] hydrogen shift)
[H][H].[NH2+]=CC1CCC1=O	24 ± 2	142 ± 2  (loss of hydrogen)
CCC1C[NH2+]C1=O	-82 ± 2	287 ± 2

**CC1(C/C=C\Br)CO1**
CC(C=O)C/C=C\Br	-78 ± 2	240 ± 9
C=C(CO)C/C=C\Br	-25 ± 2	260 ± 2
C/C(=C/C=C\Br)CO	-45 ± 2	264 ± 2